Calculated relative energies of isomers, kJ/mol (gas phase, no zero-point energy; best shapes found; from a machine-learned potential, ±2 kJ/mol)

C=CC1=NC(C)C(F)=N1 < CC1=C(F)N=C2CCN21 < C=C/C(F)=N\C1=NCC1 < CC1C(F)=NC2=CCN21 < C[C@@H]1[C@H](F)N=C2C=CN21 < CC1=[N+]2CC=C2[N-]C1F
0, 62, 120, 158, 169, 245

---

CBC(=C/C)/C=C/C < CBC(/C=C\C)=C\C < CBC1=C[C@@H](C)[C@H]1C
0, 11, 37

---

C/C=C/C(Cl)=C(C)C < C=C(C)/C(Cl)=C/CC < CCC1CC(C)=C1Cl < CC(C)=C(Cl)C1CC1
0, 7, 30, 45

---

C1CC[C@@H]2CCC[C@H]2C1 < C[C@@H]1C[C@H]2CCC[C@@H]1C2 < C[C@@H]1C[C@@H]2CCC[C@H]1C2 < C1C[C@H]2CCC[C@@H](C1)C2 < C1C[C@H]2CC[C@@H](C1)CC2 < C=CCC1CCCCC1 < CC1CC12CCCCC2
0, 3, 8, 9, 24, 67, 81